Loss of hydrogen, calculated reaction energy and barrier (gas phase, no zero-point energy; products apart; closed-shell steps only; from a machine-learned potential)

reaction energy, barrier in kcal/mol
- [SiH3]/C=C\S → C1=CS[SiH2]1.[H][H]: 9.4 ± 0.3, 47.3 ± 0.3
- CCC(CN=N)SCN → CCC(C=[N+]=[N-])SCN.[H][H]: 29.6 ± 0.6, 57.9 ± 0.6
- S/C=C\CCl → S=C/C=C\Cl.[H][H]: 31.9 ± 0.4, 61.3 ± 0.4
- CC1=C(NCBr)N1 → CC1=NC/1=N/CBr.[H][H]: 2.9 ± 0.5, 62.3 ± 0.5
- C/C(N)=C(/S)C(C)O → C=C(N)C(=S)C(C)O.[H][H]: 31.4 ± 0.6, 72.4 ± 0.6
- CC(C)=C(N)[SiH](C)C → CC(C)=C1N[Si]1(C)C.[H][H]: 36.4 ± 0.6, 77.0 ± 0.6